Computed reactions, easiest found (electronic energies, gas phase; products apart; closed-shell steps only; from a machine-learned potential)

Start: CO[C@@H]1CC[C@H](F)C1

| product | reaction energy (kcal/mol) | barrier (kcal/mol) |
|---|---|---|
| COC1C=CCC1.F | 13.7 ± 0.6 | 58.0 ± 0.6 |
| COC1CC=CC1.F | 13.6 ± 0.6 | 62.0 ± 0.6 |
| CO.FC1CC=CC1 | 15.8 ± 0.6 | 72.0 ± 0.6 |


Start: F[C@@H]1CC[C@@H](c2ccccc2)C1

| product | reaction energy (kcal/mol) | barrier (kcal/mol) |
|---|---|---|
| C1=CCC(c2ccccc2)C1.F | 14.1 ± 0.8 | 57.8 ± 0.8 |
| C1=CC(c2ccccc2)CC1.F | 13.5 ± 0.8 | 61.7 ± 0.8 |


Start: SC1CCCC1

| product | reaction energy (kcal/mol) | barrier (kcal/mol) |
|---|---|---|
| C1=CCCC1.S | 19.0 ± 0.4 | 63.6 ± 0.5 |
| CCCCC=S | 13.5 ± 0.4 | 73.0 ± 0.4 |
| S=C1CCCC1.[H][H] | 28.6 ± 0.4 | 80.8 ± 0.4 |
| C=C(S)CCC | 12.6 ± 0.4 | 87.4 ± 0.4 |
| C=C.CCC=S | 38.8 ± 0.4 | 92.1 ± 0.5 |
| SCC1CCC1 | 18.9 ± 0.4 | 96.1 ± 0.5 |
| C1CCSCC1 | -4.9 ± 0.4 | 97.4 ± 2.1 |